Lowest calculated barriers found (gas phase, no zero-point energy; reactants and products apart; from a machine-learned potential, ±0.9 kcal/mol)

**C#CC(=S)C=S.CPC(C)=C=N**
  C#C/C(S)=C\S.C/P=C(\C)C#N   barrier 0.6 kcal/mol, ΔE -24.4 kcal/mol
  C#C/C(S)=C\S.C=C(C#N)PC   barrier 12.2 kcal/mol, ΔE -21.3 kcal/mol
  CP/C(C)=C1/C=C=C(C=S)SN1   barrier 23.4 kcal/mol, ΔE -23.6 kcal/mol